Easiest reactions found, calculated (electronic energies, gas phase; reactants and products apart)

C[C@@H](O)[C@@](C)(O)C(=O)O

| product | barrier (kcal/mol) | reaction energy (kcal/mol) |
|---|---|---|
| CC(O)=C(O)O.CC=O | 46 ± 1 | 44 ± 1 |
| CC(=O)C(C)O.O.[C-]#[O+] | 60 ± 1 | 25 ± 1 |
| CC(=O)C(C)O.O[C]O | 60 ± 1 | 58 ± 1 |
| C[C@H]1OC(=O)[C@]1(C)O.O | 61 ± 1 | 23 ± 1 |
| C=CC(C)(O)C(=O)O.O | 73 ± 1 | 18 ± 1 |
| C=C(C(=O)O)C(C)O.O | 74 ± 1 | 16 ± 1 |
| C[C@@H](O)[C@@H](C)O.O=C=O | 79 ± 1 | -3 ± 1 |
| CC(O)C(=O)O.CC=O | 95 ± 1 | 18 ± 1 |

NC(N)=C=C=S.NC1NN=CO1

| product | barrier (kcal/mol) | reaction energy (kcal/mol) |
|---|---|---|
| N=C(N)C#CS.NC1N=NCO1 | 29 ± 1 | 19 ± 1 |

FC(=S)[C@@H]1N=C=NN2S[C@@H]12

| product | barrier (kcal/mol) | reaction energy (kcal/mol) |
|---|---|---|
| [N-]=C=N[C@@H](C(F)=S)[C@H]1N=[S+]1 | 5 ± 1 | -3 ± 2 |
| N#C/N=[N+]1/SC1/C=C(\F)[S-] | 16 ± 1 | 6 ± 2 |

CN/C=C/OC.[C-]#[N+]NC=N

| product | barrier (kcal/mol) | reaction energy (kcal/mol) |
|---|---|---|
| CNCC(C#[N+][N-]C=N)OC | 27 ± 1 | -16 ± 1 |

CCC(=S)CC.Nc1n[nH]cc1O

| product | barrier (kcal/mol) | reaction energy (kcal/mol) |
|---|---|---|
| CCC(CC)SC1NN=C(N)C1=O | 20 ± 1 | -13 ± 1 |

CO[C@@](C)(O)[C@H](O)Br

| product | barrier (kcal/mol) | reaction energy (kcal/mol) |
|---|---|---|
| Br.COC(C)(O)C=O | 35 ± 1 | 17 ± 1 |
| CC(=O)C(O)Br.CO | 49 ± 1 | 13 ± 1 |
| CO/C(C)=C(/O)Br.O | 76 ± 1 | 28 ± 1 |
| COC(C)=O.OCBr | 79 ± 1 | 3 ± 1 |
| C.COC(=O)C(O)Br | 85 ± 1 | 0 ± 1 |